Lowest calculated barriers found (gas phase, electronic energies; products apart, ions in contact; closed-shell steps only; machine-learned potential)

# CCOC(C)(F)COC
* C=C(COC)OCC.F, barrier 219 ± 3 kJ/mol   ΔE = +83 ± 3 kJ/mol  (loss of hydrogen fluoride)
* CCO/C(C)=C/OC.F, barrier 226 ± 3 kJ/mol   ΔE = +83 ± 3 kJ/mol  (loss of hydrogen fluoride)
* CCO/C(C)=C\OC.F, barrier 228 ± 3 kJ/mol   ΔE = +89 ± 3 kJ/mol  (loss of hydrogen fluoride)
* C=C(F)COC.CCO, barrier 326 ± 3 kJ/mol   ΔE = +117 ± 3 kJ/mol  (loss of ethanol)
* CCF.COCC(C)=O, barrier 326 ± 3 kJ/mol   ΔE = +49 ± 3 kJ/mol
* C.CCOC(C)(F)C=O, barrier 371 ± 9 kJ/mol   ΔE = +12 ± 3 kJ/mol  (loss of methane)
* CCO[C@H](OC)[C@H](C)F, barrier 468 ± 3 kJ/mol   ΔE = +11 ± 3 kJ/mol

# C=C=NN(C)C(O)S
* C=NC(O)S.CC#N, barrier 119 ± 3 kJ/mol   ΔE = -125 ± 2 kJ/mol
* C=C=NN(C)C=O.S, barrier 128 ± 2 kJ/mol   ΔE = +2 ± 2 kJ/mol  (loss of hydrogen sulfide)
* C/N=C(/O)S.CC#N, barrier 128 ± 3 kJ/mol   ΔE = -186 ± 2 kJ/mol
* C/N=C(\O)S.CC#N, barrier 147 ± 3 kJ/mol   ΔE = -168 ± 2 kJ/mol
* CC1=NN(C)C(O)S1, barrier 165 ± 2 kJ/mol   ΔE = -173 ± 2 kJ/mol
* C=C=NN(C)C=S.O, barrier 174 ± 2 kJ/mol   ΔE = +5 ± 2 kJ/mol  (loss of water)
* CC#[N+][N-]C.O=CS, barrier 189 ± 2 kJ/mol   ΔE = +73 ± 2 kJ/mol

# CC(=C=O)SNN
* CC(S)=C=O.N=N, barrier 142 ± 2 kJ/mol   ΔE = +60 ± 2 kJ/mol
* CC(=S)C=O.N=N, barrier 163 ± 2 kJ/mol   ΔE = +44 ± 2 kJ/mol
* CC1=C(O)NNS1, barrier 177 ± 2 kJ/mol   ΔE = -34 ± 2 kJ/mol
* CC#C[O-].N[NH+]=S, barrier 253 ± 9 kJ/mol   ΔE = +249 ± 9 kJ/mol  (dissociation)

# C=CC1(CN)NCO1
* C=CC(=N)CN.C=O, barrier 147 ± 2 kJ/mol   ΔE = +19 ± 2 kJ/mol  (retro-[2+2] cycloaddition)
* C=CC(=O)CN.C=N, barrier 177 ± 2 kJ/mol   ΔE = +1 ± 2 kJ/mol  (retro-[2+2] cycloaddition)
* C/C=C1/NCO1.C=N, barrier 233 ± 2 kJ/mol   ΔE = +93 ± 2 kJ/mol

# CC1(C)[SiH2]C1/C=C/S
* C=C(C)[SiH2]/C=C/CS, barrier 159 ± 3 kJ/mol   ΔE = -68 ± 2 kJ/mol
* CC(C)([SiH3])/C=C/C=S, barrier 171 ± 2 kJ/mol   ΔE = -62 ± 2 kJ/mol
* CC1(C)[SiH2]C1CC=S, barrier 243 ± 2 kJ/mol   ΔE = +5 ± 2 kJ/mol  ([1,3] hydrogen shift)

# OC1CCC=C(F)C1
* C=C(F)CCCC=O, barrier 243 ± 2 kJ/mol   ΔE = +50 ± 2 kJ/mol
* FC1=CCCC=C1.O, barrier 279 ± 2 kJ/mol   ΔE = +56 ± 2 kJ/mol  (loss of water)
* F[C@]12CCC[C@H](C1)O2, barrier 310 ± 2 kJ/mol   ΔE = +26 ± 2 kJ/mol
* CC/C=C(/F)CC=O, barrier 380 ± 2 kJ/mol   ΔE = +56 ± 2 kJ/mol
* C/C(F)=C\CCC=O, barrier 383 ± 2 kJ/mol   ΔE = +44 ± 2 kJ/mol
* F.OC1C=C=CCC1, barrier 384 ± 2 kJ/mol   ΔE = +235 ± 2 kJ/mol  (loss of hydrogen fluoride)
* OC1CCC=C1CF, barrier 459 ± 2 kJ/mol   ΔE = +27 ± 2 kJ/mol